[R]CC(=O)Cl with cyclopentadiene (addition): calculated barriers for 6 substituents R (electronic energies, gas phase; relative to separate molecules; lowest routes found; machine-learned potential, ±0.8 kcal/mol)

R = mercapto: C1=CCC=C1.O=C(Cl)CS → S/C=C(/Cl)OC1CC=CC1

| R | barrier (kcal/mol) | reaction energy (kcal/mol) |
|---|---|---|
| mercapto | 40.3 | 2.6 |
| fluoromethyl | 42.4 | 7.8 |
| methylthio | 42.5 | 5.2 |
| trifluoromethyl | 42.7 | 5.9 |
| H | 45.5 | 8.3 |
| methoxymethyl | 47.5 | 8.3 |